Computed reactions and their energies (gas phase, electronic energies; closed-shell steps only; ±0.4 kcal/mol)

reactant: C[C:1]1=[CH:2]CC[SiH2:3]1
product: C[C@@H:1]1[C@H:2]2CC[Si@@H:3]12
bonds: broken Si3-H4; formed C1-H4, C2-Si3
reaction energy: 39.4 kcal/mol

reactant: C1=[C:2]([CH3:1])[SiH2:3]CC1
product: C(CC[SiH3:3])=[C:2]=[CH2:1]
bonds: broken C1-H4, C2-Si3; formed Si3-H4
reaction energy: 38.2 kcal/mol

reactant: C[C:1]1=[CH:2]CC[SiH2:3]1
product: C[C:1]#[C:2]CC[SiH3:3]
bonds: broken C1-Si3, C2-H4; formed Si3-H4
reaction energy: 34.7 kcal/mol

reactant: CC1=C[CH2:1][CH2:2][SiH2:3]1
product: CC(/C=[CH:1]\[CH3:2])=[SiH2:3]
bonds: broken C1-H4, C2-Si3; formed C2-H4
reaction energy: 41.9 kcal/mol